Isomers, calculated energies in kJ/mol (electronic energies, gas phase; best shapes found)

C=C(O)N=C=C=S  0
C=C([O-])[NH+]=C=C=S  64 ± 9
OC1=[N+]=C=C([S-])C1  65 ± 9

C/C=C1/NCC1([SiH3])CC  0
CC#CC([SiH3])(CC)CN  21 ± 3
C/C=C1\[SiH2]C1(CC)CN  41 ± 3